Computed reactions, easiest found (gas phase, electronic energies; closed-shell steps only; machine-learned potential, ±0.6 kcal/mol)

{"reactant": "C#CC1(C)CC=CN1", "reactions_kcal_mol": [{"product": "C#CC(=C)CCC=N", "barrier": 69.8, "reaction_energy": 7.9}, {"product": "C#CC(=C)C/C=C\\N", "barrier": 71.8, "reaction_energy": 9.2}, {"product": "C=C1N2C=CCC12C", "barrier": 81.2, "reaction_energy": 4.7}]}